Loss of hydrogen fluoride: 10 computed examples (electronic energies, gas phase; products apart; closed-shell steps only; machine-learned potential, ±0.6 kcal/mol)

barrier, reaction energy in kcal/mol
C=NC(F)=C=C(S)OC>>C=NC#CC(=S)OC.F  31  3
N[C@]1([C@@H](O)F)C(=O)[C@H]1O>>F.N[C@]1(C=O)C(=O)[C@H]1O  44  10
CN(CCl)C(=O)CCF>>C=CC(=O)N(C)CCl.F  60  14
C/C=C(\CF)C(=O)Br>>C=CC(=C)C(=O)Br.F  60  12
CN(C)C(=O)CCF>>C=CC(=O)N(C)C.F  60  14
CN(C)C(=O)CC(F)F>>CN(C)C(=O)/C=C/F.F  65  21
CC(=O)N(C)CCF>>C=CN(C)C(C)=O.F  65  8
C/C=C(/CC)C(O)CF>>C=C(O)/C(=C\C)CC.F  66  7
CC(=O)N(C)CC(F)(F)F>>CC(=O)N(C)C=C(F)F.F  77  33
OC1(O)[C@H]2C[C@]21F>>F.OC1(O)C2=C1C2  87  52